Isomers, calculated energies in kcal/mol (electronic energies, gas phase; best shapes found; machine-learned potential, ±0.7 kcal/mol)

isomer,energy
CC#CCSC(=O)Cc1cccs1,0.0
CC1=C=CSC(=O)CC12CC=CS2,12.2
C=C=C(C)OC(=S)Cc1cccs1,15.6
CC#C[C@H]1SC(=O)C[C@H]2C=C[C@H]1S2,62.7

isomer,energy
O=C(Cl)CSCC(F)(F)F,0.0
O=C(CCl)SCC(F)(F)F,0.5
FC(F)(F)COC(=S)CCl,15.0
O/C(=C/Cl)SCC(F)(F)F,19.5
O=C(CCl)SC(F)(F)CF,21.7

isomer,energy
CC(=O)SCC(N)=O,0.0
CC(=O)SCC(=N)O,13.6
C=C(O)SCC(N)=O,18.9
CC1(O)OC(=N)CS1,21.3
CC(=O)S/C=C(\N)O,21.9
C=C1OC(N)(O)CS1,27.3
CC(=O)S/C=C(\[NH3+])[O-],37.3

isomer,energy
CC1=N[C@H](C=S)S[C@@H](C)C1,0.0
CC1=C[C@H](C)S[C@@H](C=S)N1,4.4
C=C1C[C@H](C)S[C@@H](C=S)N1,9.6
CC(=S)CC(C)/N=C/C=S,17.5
C=CC/C(C)=N\C(S)C=S,24.5